Lowest calculated barriers found (electronic energies, gas phase; reactants and products apart; closed-shell steps only; from a machine-learned potential)

reaction, barrier, reaction energy (kJ/mol)
CCC/C(Br)=C/[SiH3]>>C#CCCC.[SiH3]Br,228 ± 2,+49 ± 2
CCC/C(Br)=C/[SiH3]>>Br.CCC=C=C[SiH3],229 ± 2,+126 ± 2
CCC/C(Br)=C/[SiH3]>>C=C.C=C(Br)C[SiH3],249 ± 2,+120 ± 2
CCC/C(Br)=C/[SiH3]>>CCCC1(Br)C[SiH2]1,283 ± 9,+50 ± 2
CCC/C(Br)=C/[SiH3]>>CCC/C=C(/[SiH3])Br,284 ± 2,+3 ± 2
C#CC(=C)[C@H]1N[Si@@H]1CBr>>C#CC1=CN[SiH](CBr)C1,134 ± 3,-187 ± 3
C=NSC(N)OCC>>C=[NH+][S-].CCOC=N,92 ± 2,+72 ± 2
C=NSC(N)OCC>>CCOC=N.CN=S,189 ± 2,+109 ± 9
C=NSC(N)OCC>>CCOC1NCNS1,215 ± 2,-36 ± 2
C=NSC(N)OCC>>C=NSC=N.CCO,230 ± 2,+56 ± 2
C=NSC(N)OCC>>C=C.C=NSC(N)O,299 ± 2,+75 ± 2
COC1C=C(C#N)CC1>>C=O.N#CC1C=CCC1,216 ± 3,+54 ± 3
COC1C=C(C#N)CC1>>CO.N#CC1=CCC=C1,267 ± 3,+53 ± 3
C[C@]12OC(=O)C(=S)[C@H]1OS2>>CC12OC(=O)C(=S)C1S2=O,142 ± 9,-26 ± 3
C[C@]12OC(=O)C(=S)[C@H]1OS2>>CC(=O)C1OSC(=O)C1=S,163 ± 3,-32 ± 3
C[C@]12OC(=O)C(=S)[C@H]1OS2>>C=C1OC(=O)C(S)=COS1,199 ± 4,+26 ± 3
N=C(O)C(O)CO>>NC(=O)C(O)CO,164 ± 2,-57 ± 2
N=C(O)C(O)CO>>N[C@]1(O)OC[C@H]1O,201 ± 2,+53 ± 2
N=C(O)C(O)CO>>N[C@]1(O)OC[C@@H]1O,259 ± 2,+54 ± 2
N=C(O)C(O)CO>>O.O=CCO.[C-]#[NH+],285 ± 2,+190 ± 2
N=C(O)C(O)CO>>N=C1OCC1O.O,313 ± 2,+111 ± 2
N=C(O)C(O)CO>>N=C=O.OCCO,399 ± 2,+32 ± 2
N=C(O)C(O)CO>>C=O.N=C(O)CO,417 ± 2,+97 ± 2
C#C[C@H]1CCC[C@H]1CN>>C=C=CCCC/C=C\N,232 ± 3,+47 ± 3
C#C[C@H]1CCC[C@H]1CN>>C#CC1CCCC1=C.N,309 ± 3,+57 ± 3
C#C[C@H]1CCC[C@H]1CN>>C1=C[C@H]2CCC[C@H]2CN1,343 ± 3,-136 ± 3
C#C[C@H]1CCC[C@H]1CN>>C#CC1CCCC1.C=N,446 ± 3,+98 ± 3
O=C1C=C1SC(Br)OC[SiH3]>>[SiH3]COC(Br)OC1=CC1=S,202 ± 3,+40 ± 3
O=C1C=C1SC(Br)OC[SiH3]>>C[SiH2]OC(Br)SC1=CC1=O,268 ± 3,-200 ± 3
O=C1C=C1SC(Br)OC[SiH3]>>C=[SiH2].O=C1C=C1SC(O)Br,316 ± 3,+109 ± 3
C[C@H]1C(=O)[C@](N)(F)[C@@H]1C>>C[C@H]1C(=N)C(=O)[C@@H]1C.F,200 ± 3,+59 ± 3
C[C@H]1C(=O)[C@](N)(F)[C@@H]1C>>CCC(C)C(=O)C(=N)F,383 ± 3,-25 ± 3
N[C@H]1C[C@H](N)C(=O)O1>>N=CCC(N)C(=O)O,168 ± 2,+26 ± 2
N[C@H]1C[C@H](N)C(=O)O1>>N/C=C/C(N)C(=O)O,213 ± 2,+44 ± 2
N[C@H]1C[C@H](N)C(=O)O1>>CC(N)C(=O)OC=N,450 ± 2,+58 ± 2
N[C@H]1C[C@H](N)C(=O)O1>>CC(N)OC(=O)C=N,463 ± 2,+66 ± 2
F[C@H]1NS[C@@H]1F.O=CC1C=C1>>O=C[C@H]1[C@H]2N[C@H](F)[C@@H](F)S[C@@H]12,112 ± 3,-294 ± 3
F[C@H]1NS[C@@H]1F.O=CC1C=C1>>O[C@@H](C1C=C1)N1S[C@H](F)[C@H]1F,138 ± 3,-59 ± 3
C/C=N\C=C=C(F)CCC>>CCCC#C/C=N\C(C)F,200 ± 3,-25 ± 3